Computed reactions and barriers (gas phase, electronic energies; products apart; machine-learned potential)

reactant: C[C@@H:1]([Cl:2])[C@@H:3](O)/C(=C\F)CO
product: C/[CH:1]=[C:3](O)/C(=C\F)CO.[ClH:2]
bonds: broken C1–Cl2, C3–H4; formed Cl2–H4
reaction energy: +13.2 ± 0.7 kcal/mol
barrier: 55.0 ± 0.7 kcal/mol

reactant: C[C@@H:1](Cl)[C@H:2](/C(=C\F)CO)[OH:3]
product: C/[C:1](Cl)=[CH:2]/C(=C\F)CO.[OH2:3]
bonds: broken C1–H4, C2–O3; formed O3–H4
reaction energy: +10.2 ± 0.7 kcal/mol
barrier: 77.9 ± 0.7 kcal/mol

reactant: C[C@@H](Cl)[C@@H](O)/[C:1](=C\F)[CH2:2][OH:3]
product: C[C@@H](Cl)[C@@H](O)/[CH:1]=C/F.[CH2:2]=[O:3]
bonds: broken C1–C2, O3–H4; formed C1–H4
reaction energy: +20.6 ± 0.7 kcal/mol
barrier: 79.5 ± 2.1 kcal/mol

reactant: C[C@@H:1](Cl)[C@H:2](/C(=C\F)CO)[OH:3]
product: C[CH2:1]Cl.OC/C(=C/F)[CH:2]=[O:3]
bonds: broken C1–C2, O3–H4; formed C1–H4
reaction energy: +13.9 ± 0.7 kcal/mol
barrier: 92.8 ± 0.7 kcal/mol

reactant: C[C@@H](Cl)[C@@H](O)/[C:1](=C\F)[CH2:2][OH:3]
product: C[C@@H](Cl)[C@@H](O)/[CH:1]=C\F.[CH2:2]=[O:3]
bonds: broken C1–C2, O3–H4; formed C1–H4
reaction energy: +20.7 ± 0.7 kcal/mol
barrier: 98.5 ± 0.7 kcal/mol

reactant: OC/[C:2]([C@H](O)[C@H](Cl)[CH3:1])=[CH:3]/F
product: OC[C@H:2]1[C@H](O)[C@H](Cl)[CH2:1][C@H:3]1F
bonds: broken C1–H4; formed C1–C3, C2–H4
reaction energy: -19.5 ± 0.7 kcal/mol
barrier: 101.5 ± 0.7 kcal/mol